[1,4] hydrogen shift: 6 computed examples (gas phase, no zero-point energy; closed-shell steps only; machine-learned potential)

(reaction energy, barrier; eV)
C=C(Cl)C(C)C(O)=C=N | C=C(Cl)C(C)C([O-])=C=[NH2+] | 0.41 ± 0.03 | 1.69 ± 0.03
C=C(OCC)N(O)P | CCO/C(C)=[N+](/O)[PH-] | 0.43 ± 0.02 | 2.28 ± 0.03
CC(C)=C(C=O)NS | CC(C)/C(C=O)=[NH+]/[S-] | 0.39 ± 0.03 | 2.52 ± 0.02
C=C1C=CCP1C | C=P1=C(C)C=CC1 | 1.70 ± 0.02 | 2.95 ± 0.02
C/C=C/C(OCC)=C(/C)O | C/C=C/[C-](/[O+]=C/C)C(C)O | 1.97 ± 0.09 | 3.27 ± 0.09
[BH3-]/[O+]=C/Cc1ccco1 | [BH3-]O/C=C\C1=[O+]CC=C1 | 0.07 ± 0.03 | 3.67 ± 0.03